Calculated reactions, lowest barriers found (electronic energies, gas phase; products apart; closed-shell steps only)

reaction, barrier, reaction energy (kJ/mol)
O=C1O[C@H](Cl)[C@H]1O>>O/C=C/Cl.O=C=O,172 ± 2,-69 ± 2
O=C1O[C@H](Cl)[C@H]1O>>O=CC(O)C(=O)Cl,178 ± 2,-23 ± 2
O=C1O[C@H](Cl)[C@H]1O>>OC1=C(O)C(Cl)O1,402 ± 2,135 ± 2
N#CC#CC(O)O>>N#CC#CC=O.O,202 ± 2,47 ± 2
N#CC#CC(O)O>>C#CC#N.O=CO,240 ± 2,-4 ± 2
N#CC#CC(O)O>>N#C/C=C(\O)C=O,267 ± 2,-128 ± 2
N#CC#CC(O)O>>N#C/C=C1/OC1O,334 ± 2,3 ± 2
N#CC#CC(O)O>>N#CC#CC(=O)O.[H][H],363 ± 2,49 ± 2
C=C1OCC[SiH2]C1(O)CO>>C=C[SiH2]C(O)(CO)C(C)=O,218 ± 3,-34 ± 3
C=C1OCC[SiH2]C1(O)CO>>C=C[SiH2]C(O)(CO)C(=C)O,294 ± 3,34 ± 3
C=C1OCC[SiH2]C1(O)CO>>C=C1OCC[SiH2]C1=O.CO,383 ± 3,80 ± 3
C=C1OCC[SiH2]C1(O)CO>>C=C1OCC[SiH2]C1O.C=O,384 ± 3,95 ± 3
OSCN[Si](F)(Cl)CBr>>OSCNC[Si](F)(Cl)Br,237 ± 3,7 ± 3
OSCN[Si](F)(Cl)CBr>>F[Si](Cl)(CBr)NC=S.O,251 ± 3,-39 ± 3
OSCN[Si](F)(Cl)CBr>>CBr.F[Si]1(Cl)NCSO1,253 ± 3,-41 ± 3
OSCN[Si](F)(Cl)CBr>>C=N[Si](F)(Cl)CBr.OS,257 ± 3,140 ± 3
OSCN[Si](F)(Cl)CBr>>OCSN[Si](F)(Cl)CBr,305 ± 3,-5 ± 3
C=C1CPC1C>>C[C@H]1P2C[C@@]12C,255 ± 2,-1 ± 2
C=C1CPC1C>>C=C(C=P)CC,301 ± 2,16 ± 2
C=NCO[C@H]1C[C@@H]1C>>C=NC.CC1CC1=O,228 ± 2,79 ± 2
C=NCO[C@H]1C[C@@H]1C>>C=CC(C)OCN=C,322 ± 9,-32 ± 2